Calculated barriers (electronic energies, gas phase; relative to separate molecules; closed-shell steps only; from a machine-learned potential)

From N=C(/C=C(/F)Br)/C(S)=N/O
→ N=C(/C=C(/F)Br)N=C=S.O: activation energy 38.3 ± 0.7 kcal/mol  (loss of water)
→ N=C1CC(F)(Br)S/C1=N\O: activation energy 54.3 ± 2.1 kcal/mol
→ N=C1C(S)=[N+]([O-])[C@H]1[C@H](F)Br: activation energy 79.8 ± 0.7 kcal/mol

From C=C1SSC23OP12=C3F.N[C@H](O)[C@H](O)F
→ O[C@@H]([NH2+]CC(=S)P1OC([S-])=C1F)[C@H](O)F: activation energy 20.3 ± 1.1 kcal/mol
→ NC(O)C(F)OCC1SSC23OP12=C3F: activation energy 57.7 ± 1.1 kcal/mol  (addition)

From CCONC1(Cl)NC=C1NC
→ CCON/C(Cl)=C(\C=N)NC: activation energy 32.8 ± 0.8 kcal/mol  (ring opening)
→ CCO/N=C(Cl)/C(=C\N)NC: activation energy 48.0 ± 0.8 kcal/mol
→ CCON1[C@]2(Cl)NC[C@]12NC: activation energy 66.7 ± 0.8 kcal/mol

From C/C=C(C)/C(C)=C1/NO1
→ C/C=C(\C)C1(C)NC1=O: activation energy 10.9 ± 2.1 kcal/mol  ([1,3] shift of a group)
→ C/C=C(\C)[C@]1(C)[C@@H]2ON21: activation energy 68.5 ± 0.6 kcal/mol

From C[C@H]1CCCNC[Si@@]1(N)F
→ C=NCCCC(C)[Si-]([NH3+])F: activation energy 63.6 ± 0.7 kcal/mol
→ CCCCCNC[Si](=N)F: activation energy 86.8 ± 0.7 kcal/mol
→ CCCCCN/C=[Si](\N)F: activation energy 90.0 ± 0.7 kcal/mol
→ C=NC[Si@@](N)(F)[C@@H](C)CC: activation energy 102.7 ± 0.7 kcal/mol
→ C[C@H]1C[C@@H](C)NC[Si@@]1(N)F: activation energy 114.6 ± 0.8 kcal/mol

From CCN(Cl)C(O)C(N)=O
→ CCNCl.NC(=O)C=O: activation energy 41.1 ± 0.6 kcal/mol
→ CC/[NH+]=C(\O)C(N)=O.[Cl-]: activation energy 50.6 ± 2.1 kcal/mol  (loss of chloride)
→ C/C=N/C(O)C(N)=O.Cl: activation energy 51.0 ± 0.7 kcal/mol  (loss of hydrogen chloride)
→ CCN(Cl)C(O)C(=N)O: activation energy 52.9 ± 0.6 kcal/mol  ([1,3] hydrogen shift)
→ CCN(C(N)=O)C(O)Cl: activation energy 53.3 ± 0.6 kcal/mol
→ CCNC(=O)C(N)=O.Cl: activation energy 55.2 ± 2.1 kcal/mol  (loss of hydrogen chloride)
→ C/C=[NH+]/C(O)C(N)=O.[Cl-]: activation energy 55.5 ± 2.1 kcal/mol  (loss of chloride)

From CCN(CC)C(N)(CC)OC
→ CCC(=N)N(CC)CC.CO: activation energy 37.2 ± 0.8 kcal/mol  (loss of methanol)
→ C=C.CCNC(N)(CC)OC: activation energy 72.3 ± 0.8 kcal/mol  (loss of ethylene)

From B1CCCC1.C[C@H]1C[Si@@H]1S
→ CC(C)[SiH](S)B1CCCC1: activation energy 56.4 ± 0.7 kcal/mol

From C=C/N=C(/Br)C(C)CCl
→ C/C=N\C(Br)=C(\C)CCl: activation energy 43.6 ± 0.6 kcal/mol  ([1,5] hydrogen shift)
→ C[C@]1(CCl)CC=N[C@@H]1Br: activation energy 77.2 ± 0.7 kcal/mol

From C#CO/C(=C/O)C(C)=N
→ C#CO/C(C=O)=C(\C)N: activation energy 3.7 ± 0.6 kcal/mol  ([1,5] hydrogen shift)

From CCC1(F)CCC=C1C
→ C/C=C1\CCC=C1C.F: activation energy 51.8 ± 0.6 kcal/mol  (loss of hydrogen fluoride)
→ CCC1=CCC=C1C.F: activation energy 52.1 ± 0.6 kcal/mol  (loss of hydrogen fluoride)
→ CCC1=C(C)C=CC1.F: activation energy 53.0 ± 0.7 kcal/mol  (loss of hydrogen fluoride)
→ C/C=C1/CCC=C1C.F: activation energy 54.8 ± 0.6 kcal/mol  (loss of hydrogen fluoride)
→ CCC1=C(C)C(F)CC1: activation energy 57.2 ± 0.6 kcal/mol  ([1,3] shift of a group)
→ C=C.CC1=C(F)CCC1: activation energy 66.0 ± 0.6 kcal/mol  (loss of ethylene)
→ CC[C@H]1C(C)=CC[C@H]1F: activation energy 78.0 ± 0.7 kcal/mol
→ CC.CC1=C(F)CC=C1: activation energy 82.9 ± 0.6 kcal/mol  (loss of ethane)

From C[C@H]1CS[C@@H](C)C1
→ C/C=C/C(C)CS: activation energy 75.8 ± 2.1 kcal/mol
→ C=CCC(C)CS: activation energy 78.6 ± 2.1 kcal/mol
→ C=C(C)CC(C)S: activation energy 79.3 ± 2.1 kcal/mol
→ CC1CCCSC1: activation energy 99.9 ± 0.5 kcal/mol